Loss of hydrogen cyanide, calculated barrier (gas phase, electronic energies; closed-shell steps only; from a machine-learned potential, ±3 kJ/mol)

barrier in kJ/mol
CCC(=S)C(=O)C=N>>C#N.CCC(S)=C=O  168
C=NC1(N)CSCC1=O>>C#N.NC1=C(O)CSC1  180
C=NC/C=C(/CC)C(=C)Br>>C#N.C=CC(CC)C(=C)Br  194
CC1(C#N)OCCO1>>C#N.C=C1OCCO1  204
C=NN(CC)CCl>>C#N.CCNCCl  254
CCC(=C=C(O)C=N)CCl>>C#N.CCC(=C=CO)CCl  446